Isomers, calculated energies in kcal/mol (electronic energies, gas phase; best shapes found; from a machine-learned potential)

N/N=C/C(N)=O < N=C(O)/C=N/N < NN=C=C(N)O
0.0, 13.2 ± 0.4, 47.5 ± 0.4

Cc1ccc(CC(C)([O-])O)cc1 < Cc1ccc([CH-]C(C)(O)O)cc1 < Cc1c[c-]c(CC(C)(O)O)cc1 < [CH2-]C(O)(O)Cc1ccc(C)cc1 < [CH2-]C(C)(O)Oc1ccc(C)cc1
0.0, 16.7 ± 0.5, 19.7 ± 0.5, 32.1 ± 0.5, 44.8 ± 0.5

O=C/C(S)=N/CO < C=NC(O)(S)C=O < OC/N=C1\SC1O < OCN1C(=S)C1O
0.0, 5.6 ± 0.5, 17.0 ± 0.5, 24.9 ± 0.5

CC([O-])(O)Cc1ccc(C(F)(F)F)cc1 < CC(O)(O)[CH-]c1ccc(C(F)(F)F)cc1 < CC(O)(O)Cc1[c-]cc(C(F)(F)F)cc1 < [CH2-]C(O)(O)Cc1ccc(C(F)(F)F)cc1 < CO[C-](O)Cc1ccc(C(F)(F)F)cc1
0.0, 8.4 ± 1.1, 17.1 ± 1.1, 32.6 ± 1.1, 56.7 ± 1.1

C=CC1(ON)CNCC1=C < C=C(C/N=C\C)C(=C)ON < C=C1CN2C[C@]1(ON)[C@H]2C
0.0, 5.0 ± 0.7, 11.6 ± 0.7

CC(C)(N)C(N)C#N < CC1(C)NC(=N)C1N < CC(C)(N)C(N)=C=N < CC(C)([NH3+])[C-](N)C#N
0.0, 13.0 ± 0.6, 29.0 ± 0.6, 49.3 ± 0.6

O=C1C=C(Br)OCCS1 < O=C=CC1(Br)OCCS1 < O=C/C=C(/Br)SCC=O < O=C/C=C(/Br)OCC=S < O=C=C=C(Br)OCCS
0.0, 5.8 ± 0.6, 9.8 ± 0.6, 25.8 ± 0.6, 32.2 ± 0.6

CC(=O)SC(=S)C(C)CO < CC(=S)OC(=S)C(C)CO < CC(=S)O[C@]1(S)OC[C@@H]1C
0.0, 10.2 ± 0.7, 18.3 ± 0.7

CCOC(=O)C(N)=O < CCOC(=O)NC=O < CCOC(=O)C1NO1 < CCO/C(O)=C1/NO1
0.0, 2.6 ± 0.6, 69.5 ± 0.6, 112.0 ± 0.6

CO[C@]1(C)N[C@H](C)CO1 < C/C=N/C(C)(OC)OC < C=CNC(C)(OC)OC < [CH-]=C[NH2+]C(C)(OC)OC
0.0, 18.0 ± 0.6, 19.0 ± 0.6, 92.4 ± 0.6